Calculated relative energies of isomers, eV (gas phase, no zero-point energy; best shapes found; machine-learned potential, ±0.03 eV)

isomer,energy
CC[C@@]1(C)[C@@H](C)C(=S)S[C@H]1O,0.00
CC[C@](C)(C=O)[C@@H](C)C(=S)S,0.62
CC[C@](C)(C(O)=S)[C@@H](C)C=S,0.63